Loss of hydrogen sulfide, calculated (gas phase, no zero-point energy; products apart; closed-shell steps only; ±0.6 kcal/mol)

reaction energy in kcal/mol
CC[C@@H]1CO[C@@]1(S)NC | CCC1CO/C1=N/C.S | 9.2
C[C@@H]1N[C@@H](Cl)[C@@](C)(S)N1 | CC1=N[C@H](C)N[C@H]1Cl.S | 6.9
C[C@@H](S)[C@@](C)(O)S | CC(=O)C(C)S.S | 9.2
CC/C=C(/CF)C(C)S | C/C=C\C(=C\C)CF.S | 19.9
C/C(N)=C(\C)C(=S)CNCS | C=NCC(=S)/C(C)=C(/C)N.S | 17.8
C=C(S)/C(Cl)=C\C | C=C=C(Cl)C=C.S | 33.7
CC1(CCS)CSSC1 | C=CC1(C)CSSC1.S | 20.7
C=C(CC)C(P)SS | C=C(CC)C(P)=S.S | 20.1
C=CS(=O)(=O)CCS | C=CS(=O)(=O)C=C.S | 23.1
C[C@@H](S)[C@@](C)(O)S | C=CC(C)(O)S.S | 23.9
C=C(N)/C(Cl)=C/SS | C=C(N)C(Cl)=C=S.S | 29.6
FC(CS)CCCl | C=C(F)CCCl.S | 21.9